Computed activation energies (gas phase, no zero-point energy; closed-shell steps only; machine-learned potential)

product, barrier (kcal/mol)

CC=C=NC(C)=C=O
CC#COC(C)C#N	38.4 ± 0.6  ([3,3] sigmatropic shift)
C=C=C=O.CCC#N	46.6 ± 0.6
CC#C/N=C(/C)C=O	50.5 ± 0.6  ([1,5] hydrogen shift)
C=C/C=N/C(C)=C=O	72.2 ± 0.6  ([1,3] hydrogen shift)

---

C=C(C)C(=C=N)NCC
CCNC(C#N)=C(C)C	35.0 ± 0.7  ([1,5] hydrogen shift)
C=C(C)/C(C=N)=N\CC	48.0 ± 0.6  ([1,3] hydrogen shift)
C=C.C=C(C)C(=N)C=N	55.2 ± 0.6  (loss of ethylene)
CC[N-]C(C#[NH+])=C(C)C	59.3 ± 0.7  ([1,4] hydrogen shift)
C=C(C)C(=N)C#N.CC	71.7 ± 2.1  (loss of ethane)

---

CC/C=[NH+]\[BH2-]O
CCCNBO	27.9 ± 0.4  ([1,3] hydrogen shift)
CC/C=N\[BH2-][OH2+]	29.0 ± 0.4  ([1,3] hydrogen shift)
BNC(O)CC	31.5 ± 0.5  ([1,3] shift of a group)
CC/C=N\BO.[H][H]	46.2 ± 0.4  (loss of hydrogen)
C=[NH+][BH2-]OCC	100.1 ± 0.6

---

O=C1C(Br)CCNN1Br
O=C1N=[NH+]CCC1Br.[Br-]	16.6 ± 2.1  (dissociation)
Br.O=C1C=CCNN1Br	58.5 ± 0.7  (loss of hydrogen bromide)
N=CCC(Br)/C(O)=N/Br	64.2 ± 0.7
OC1=C(Br)CCNN1Br	68.9 ± 0.6  ([1,3] hydrogen shift)

---

C=C(COC)C(=O)S
C=C(COC)C(O)=S	30.8 ± 0.6  ([1,3] hydrogen shift)
C=C(C)C(=O)S.C=O	48.6 ± 0.6  (loss of formaldehyde)
COCC1(C)SC1=O	52.1 ± 2.1
C=CCOC.O=C=S	64.8 ± 0.6
O/C(S)=C1\CCOC1	80.0 ± 0.6

---

CCN[C@](C)(CC)[C@H](O)F
CCNC(C)(C=O)CC.F	43.5 ± 0.7  (loss of hydrogen fluoride)
CCNC(C)CC.O=CF	86.3 ± 0.7

---

S=C1O[C@H]2O[C@H]2O1
O=C=S.O=CC=O	25.4 ± 0.5

---

F[C@H]1C[C@H]1P
FC1CC=[PH2]1	56.4 ± 2.0  ([1,2] shift of a group)
CC(F)C=P	58.9 ± 2.0